Lowest calculated barriers found (electronic energies, gas phase; products apart)

Reactant: C=C1C[C@H]2CO[C@@]12CS
Product: C=CCC(=C)C(=O)CS
Barrier: 48.3 ± 0.6 kcal/mol
Reaction energy: -26.7 ± 0.6 kcal/mol

Reactant: C=C1C[C@H]2CO[C@@]12CS
Product: C=C1CC=C1CS.C=O
Barrier: 53.5 ± 2.1 kcal/mol
Reaction energy: 13.7 ± 0.6 kcal/mol

Reactant: C=C1C[C@H]2CO[C@@]12CS
Product: C=C1CC(CO)/C1=C\S
Barrier: 60.8 ± 0.6 kcal/mol
Reaction energy: -11.2 ± 0.6 kcal/mol

Reactant: C=C1C[C@H]2CO[C@@]12CS
Product: C=C1CCCO/C1=C\S
Barrier: 75.2 ± 0.7 kcal/mol
Reaction energy: -29.2 ± 0.6 kcal/mol